Computed activation energies (gas phase, no zero-point energy; relative to separate molecules; closed-shell steps only)

C=NC(NC)(OCOC)SC

| product | barrier (kcal/mol) |
|---|---|
| C/N=C(/NC)SC.COC=O | 34 ± 1 |
| C/N=C(\OCOC)SC.C=N | 55 ± 1 |

C=CCSC=S.CN(S)C#CN

| product | barrier (kcal/mol) |
|---|---|
| CN(S)C(=C=N)CCCSC=S | 23 ± 1 |
| CC(CSC=S)C(=C=N)N(C)S | 23 ± 1 |
| C=CCSC(S)NC#CN(C)S | 27 ± 1 |
| C=CCSCSSN(C)C#CN | 29 ± 1 |

C=C1C/C(=N/C(=O)O)C(O)=N1

| product | barrier (kcal/mol) |
|---|---|
| C=C1CC2=NC(=O)OC2=N1.O | 40 ± 1 |
| C=C1CC(=N)C(O)=N1.O=C=O | 40 ± 1 |
| C=C1C/C(=N/C(=O)O)C(=O)N1 | 43 ± 1 |
| O=C(O)/N=C1\C(O)=N[C@H]2C[C@@H]12 | 69 ± 2 |
| C=C1CC2=NC(=O)OC2(O)N1 | 70 ± 1 |

S=CP1C=C1CCl

| product | barrier (kcal/mol) |
|---|---|
| ClCc1cpcs1 | 29 ± 1 |
| S/C=P\C=C=CCl | 32 ± 1 |
| S/C=P/C=C=CCl | 44 ± 1 |
| C=C=CP(Cl)C=S | 49 ± 2 |
| Cl/C=C1/C2SCP12 | 55 ± 1 |

CCC(C)/C(O)=C(/N)C=O

| product | barrier (kcal/mol) |
|---|---|
| C/C=C(O)\C(N)=C/OCC | 79 ± 1 |
| C[C@H]1[C@H](C)OC=C(N)[C@H]1O | 85 ± 2 |
| C[C@@H]1[C@@H](C)C(O)=C(N)[C@H]1O | 85 ± 1 |
| CC[C@H]1COC=C(N)[C@H]1O | 88 ± 2 |
| CCCC.NC(=C=O)C=O | 97 ± 1 |

CC[C@H](S)O[C@@H](C)Br

| product | barrier (kcal/mol) |
|---|---|
| Br.C=COC(S)CC | 34 ± 1 |
| CC(O)Br.CCC=S | 43 ± 1 |
| CCC(S)OCCBr | 67 ± 1 |
| CC(S)Br.CCC=O | 81 ± 1 |

C/C=N/N=C(\C)N(O)CO

| product | barrier (kcal/mol) |
|---|---|
| C/C=N/N/C(C)=N/O.C=O | 26 ± 1 |
| C[C@H]1N=N[C@]1(C)N(O)CO | 49 ± 1 |
| C=C(/N=N\CC)N(O)CO | 58 ± 1 |
| C/C=N/N=C(C)/N=C/O.O | 65 ± 1 |
| C=CN/N=C(\C)N(O)CO | 70 ± 1 |
| C/C=N/N=C(C)/N=C\O.O | 71 ± 1 |

N#CC1=CC1F.SC#CCS

| product | barrier (kcal/mol) |
|---|---|
| FC1C=C1/C=N/C(=C=S)CS | 31 ± 1 |